Calculated barriers (gas phase, no zero-point energy)

product, barrier (kcal/mol)

C/C=C1/CCC(=O)C(=S)O1
C/C=C(\[O-])CCC(=O)C#[S+]	53 ± 2  (ring opening)
C/C=C1\OC(=S)[C@@]2(O)C[C@@H]12	84 ± 2

---

C=C1C=CC1(N)C(C)(C)C
C=C=C/C=C(/N)C(C)(C)C	34 ± 1  (ring opening)
C=C=C/C=C(\N)C(C)(C)C	45 ± 1  (ring opening)
C=CC(=C)C(=N)C(C)(C)C	61 ± 2
CC1(C)C[C@@]2(C)C=C[C@@]12N	71 ± 2
CC1=C[C@@H]2N[C@]12C(C)(C)C	73 ± 1
C=C1C[C@@H]2N[C@]12C(C)(C)C	77 ± 1
C=C/C=C\C(=N)C(C)(C)C	83 ± 1

---

C=C(NC#CS)OCCl
SC1=[C-][NH+]=C(OCCl)C1	36 ± 1  (ring closure (ring of 5))
C/C(=[NH+]\C#C[S-])OCCl	38 ± 1  ([1,6] hydrogen shift)
C=C([NH+]=C=C[S-])OCCl	41 ± 1  ([1,2] hydrogen shift)
C=C(N=C=[C-]S)[OH+]CCl	57 ± 1  ([1,3] hydrogen shift)

---

C=C1COCCS1
C=C(C)SCC=O	55 ± 1
C=CSC(=C)CO	77 ± 1
C=C=COCCS	87 ± 1

---

CS[C@@]1(Br)N=C(C)[C@@H]1C
C/C=C(C)\N=C(\Br)SC	40 ± 1  (ring opening)
C/C=C(\Br)SC.CC#N	50 ± 2  (retro-[2+2] cycloaddition)
C=S.C[C@@H]1C(Br)=N[C@@H]1C	53 ± 1
CC1=C(C)C(Br)=N1.CS	72 ± 1  (loss of methanethiol)

---

C=CCOC(C=C)OC(F)(F)F
C=CC.C=CC(=O)OC(F)(F)F	44 ± 1  (loss of propene)
C/C=C\OC(F)(F)F.C=CC=O	54 ± 1